Calculated reactions, lowest barriers found (electronic energies, gas phase; products apart; closed-shell steps only)

Start: C=CC1(C)C=COC1
  C=CC1(C)[CH-][O+]=CC1   reaction energy +46.6 ± 0.3 kcal/mol, barrier 68.6 ± 0.3 kcal/mol  (hydrogen shift)
  C=C[C@@]1(C)C[C@H]1C=O   reaction energy +2.1 ± 0.3 kcal/mol, barrier 69.5 ± 2.0 kcal/mol  ([1,3] shift of a group)
  C#C.CC1=CCOC1   reaction energy +40.1 ± 0.3 kcal/mol, barrier 77.2 ± 0.4 kcal/mol  (loss of acetylene)
  C=C[C@]1(C)[C@@H]2CO[C@@H]21   reaction energy +33.2 ± 0.3 kcal/mol, barrier 97.0 ± 0.3 kcal/mol


Start: CCS/C(CC)=C(/C)Cl
  C=C.CCC(=S)C(C)Cl   reaction energy +22.5 ± 0.6 kcal/mol, barrier 49.0 ± 0.6 kcal/mol  (loss of ethylene)
  C=C=C(CC)SCC.Cl   reaction energy +29.2 ± 0.6 kcal/mol, barrier 68.9 ± 0.6 kcal/mol  (loss of hydrogen chloride)
  C.C=C(Cl)C(=C)SCC   reaction energy +20.8 ± 0.6 kcal/mol, barrier 80.5 ± 2.1 kcal/mol  (loss of methane)


Start: C=CC(C)(/C=C/C)C(C)C
  CC(C)[C@@]1(C)[C@@H]2[C@@H](C)C[C@@H]21   reaction energy +8.9 ± 0.4 kcal/mol, barrier 63.5 ± 2.0 kcal/mol
  CC1=CC(C)(C(C)C)CC1   reaction energy -21.2 ± 0.4 kcal/mol, barrier 103.9 ± 0.4 kcal/mol